Computed reactant, transition state and product (gas phase, electronic energies; ±0.5 kcal/mol)

C=C(CC)CC[O-] → [CH-]=C(CC)CCO ([1,5] hydrogen shift)

18
reactant, positions in Å
C -0.038 1.277 -0.602
C -0.095 0.073 -0.022
C 0.012 -0.095 1.473
C 0.739 1.053 2.222
O 0.096 2.230 2.209
C -0.271 -1.211 -0.794
C -0.482 -1.073 -2.294
H 0.060 2.146 0.043
H -0.109 1.389 -1.678
H -0.997 -0.180 1.895
H 0.528 -1.047 1.678
H 0.923 0.638 3.252
H 1.766 1.079 1.759
H 0.604 -1.844 -0.605
H -1.116 -1.755 -0.356
H 0.366 -0.576 -2.764
H -0.604 -2.050 -2.764
H -1.370 -0.479 -2.508

18
transition state, 15.0 kcal/mol above the reactant
C -0.072 1.328 -0.521
C -0.083 0.063 -0.052
C 0.055 -0.158 1.446
C 0.764 1.011 2.138
O 0.156 2.231 1.861
C -0.272 -1.222 -0.837
C -0.496 -1.046 -2.330
H 0.035 2.123 0.712
H -0.178 1.420 -1.610
H -0.940 -0.289 1.894
H 0.612 -1.086 1.646
H 0.792 0.832 3.224
H 1.816 0.995 1.791
H 0.600 -1.872 -0.677
H -1.119 -1.775 -0.408
H 0.351 -0.535 -2.789
H -0.626 -2.011 -2.826
H -1.380 -0.437 -2.518

18
product, 14.1 kcal/mol relative to the reactant
C -0.031 1.346 -0.593
C -0.070 0.093 -0.086
C 0.048 -0.133 1.415
C 0.759 1.003 2.137
O 0.123 2.240 1.945
C -0.270 -1.219 -0.835
C -0.497 -1.091 -2.333
H 0.020 2.250 0.924
H -0.134 1.355 -1.690
H -0.950 -0.264 1.855
H 0.595 -1.068 1.614
H 0.802 0.803 3.215
H 1.796 1.037 1.767
H 0.598 -1.869 -0.659
H -1.119 -1.756 -0.388
H 0.347 -0.591 -2.808
H -0.625 -2.072 -2.797
H -1.382 -0.490 -2.539

Changing bonds at start, saddle and product (Å; atoms numbered as listed): C1–H8 1.09, 1.47, 1.77; O5–H8 2.17, 1.16, 1.03


Nc1ccc(C(Cl)CC[SiH3])cc1 → Cl.Nc1ccc(/C=C/C[SiH3])cc1 (loss of hydrogen chloride)

26
reactant, positions in Å
C 1.390 -0.067 -2.855
C 0.842 -0.305 -1.451
C -0.328 0.599 -1.086
Cl -1.726 0.233 -2.182
Si 2.805 -1.206 -3.297
C -0.756 0.487 0.343
C -0.756 1.610 1.164
C -1.109 1.522 2.505
C -1.478 0.297 3.057
N -1.774 0.187 4.416
C -1.485 -0.834 2.235
C -1.132 -0.737 0.900
H 0.594 -0.199 -3.590
H 1.729 0.969 -2.949
H 1.622 -0.125 -0.705
H 0.528 -1.344 -1.332
H -0.074 1.634 -1.312
H 3.329 -0.888 -4.639
H 3.901 -1.067 -2.314
H 2.350 -2.612 -3.282
H -0.476 2.571 0.753
H -1.096 2.408 3.128
H -2.106 1.038 4.838
H -2.366 -0.592 4.651
H -1.771 -1.792 2.651
H -1.164 -1.622 0.278

26
transition state, 45.2 kcal/mol above the reactant
C 1.406 -0.125 -2.764
C 0.543 -0.555 -1.579
C -0.062 0.504 -0.834
Cl -2.304 -0.474 -2.555
Si 2.155 -1.577 -3.683
C -0.432 0.513 0.515
C -1.092 1.653 1.033
C -1.426 1.745 2.358
C -1.127 0.677 3.230
N -1.426 0.763 4.542
C -0.504 -0.485 2.721
C -0.161 -0.559 1.398
H 0.789 0.453 -3.457
H 2.222 0.523 -2.434
H 0.961 -1.358 -0.976
H -0.483 -0.910 -2.024
H -0.333 1.384 -1.411
H 3.159 -1.086 -4.649
H 2.838 -2.456 -2.708
H 1.125 -2.359 -4.388
H -1.336 2.461 0.357
H -1.921 2.624 2.745
H -1.880 1.575 4.914
H -1.238 0.000 5.163
H -0.297 -1.309 3.389
H 0.318 -1.451 1.024

26
product, 10.5 kcal/mol relative to the reactant
C 2.304 0.150 -2.570
C 1.634 -0.021 -1.246
C 0.715 0.820 -0.754
Cl -1.945 -1.993 -0.959
Si 1.629 -1.075 -3.828
C -0.025 0.666 0.502
C -1.135 1.481 0.749
C -1.892 1.353 1.903
C -1.563 0.397 2.864
N -2.281 0.299 4.053
C -0.451 -0.420 2.635
C 0.300 -0.285 1.479
H 2.152 1.163 -2.948
H 3.382 -0.006 -2.486
H 1.889 -0.920 -0.693
H -1.390 -1.091 -0.235
H 0.454 1.694 -1.342
H 2.368 -0.959 -5.103
H 1.788 -2.450 -3.313
H 0.198 -0.810 -4.066
H -1.413 2.226 0.014
H -2.745 2.000 2.063
H -3.226 0.642 4.000
H -2.241 -0.603 4.494
H -0.171 -1.159 3.374
H 1.158 -0.930 1.340

Bond lengths, start to saddle to product (Å; atoms in order): C2–H16 1.09, 1.17, 3.36; C3–Cl4 1.81, 2.99, 3.88; Cl4–H16 2.88, 1.95, 1.28


CC/C(O)=C1\CN1 → C=C(N)C(=O)CC

16
reactant, positions in Å
C 1.421 -0.776 -1.007
C 1.103 0.705 -0.883
C -0.086 0.998 -0.032
O -0.334 2.345 0.075
C -0.842 0.107 0.583
C -1.309 -1.205 0.940
N -2.041 0.050 1.350
H 0.583 -1.319 -1.442
H 1.635 -1.215 -0.034
H 2.289 -0.925 -1.646
H 1.957 1.246 -0.469
H 0.922 1.138 -1.870
H -1.180 2.457 0.519
H -1.850 -1.809 0.225
H -0.790 -1.751 1.716
H -1.853 0.240 2.331

16
transition state, 29.3 kcal/mol above the reactant
C 1.526 -0.804 -0.802
C 1.078 0.648 -0.860
C -0.098 0.980 -0.014
O -0.366 2.300 0.045
C -0.922 0.142 0.662
C -1.170 -1.268 0.646
N -2.073 0.585 1.282
H 0.769 -1.474 -1.203
H 1.740 -1.106 0.221
H 2.436 -0.933 -1.387
H 1.893 1.304 -0.545
H 0.846 0.940 -1.888
H -1.183 2.384 0.566
H -2.079 -1.595 0.163
H -0.637 -1.979 1.266
H -2.129 0.161 2.205

16
product, -40.6 kcal/mol relative to the reactant
C 2.019 -0.533 -0.049
C 1.100 0.423 -0.812
C -0.001 0.922 0.089
O 0.106 1.986 0.673
C -1.224 0.092 0.329
C -1.491 -1.013 -0.389
N -2.000 0.567 1.368
H 1.472 -1.406 0.303
H 2.455 -0.031 0.813
H 2.829 -0.874 -0.691
H 1.656 1.298 -1.138
H 0.691 -0.069 -1.692
H -1.803 1.527 1.599
H -2.383 -1.595 -0.209
H -0.824 -1.347 -1.164
H -2.977 0.337 1.331

Bond lengths, start to saddle to product (Å; atoms in order): O4–H13 0.96, 0.97, 2.17; C6–N7 1.51, 2.16, 2.42; N7–H13 2.69, 2.13, 1.01